Computed reactions, easiest found (electronic energies, gas phase; reactants and products apart; closed-shell steps only)

COCN(C)C(C)/C(P)=C/F

| product | reaction energy (kcal/mol) | barrier (kcal/mol) |
|---|---|---|
| C/C=C(/P)CF.C=NCOC | 17 ± 1 | 61 ± 1 |
| C.CC(/C(P)=C/F)N(C)C=O | -19 ± 1 | 87 ± 2 |

SC[C@@H]1CS[C@H]1Br

| product | reaction energy (kcal/mol) | barrier (kcal/mol) |
|---|---|---|
| Br.SCC1=CSC1 | 20 ± 1 | 42 ± 1 |
| C=CCS.S=CBr | 27 ± 1 | 64 ± 2 |
| C=C(CS)C(S)Br | 5 ± 1 | 65 ± 2 |

NNC(O)S

| product | reaction energy (kcal/mol) | barrier (kcal/mol) |
|---|---|---|
| NNC=O.S | -5 ± 1 | 26 ± 1 |
| N/N=C\O.S | 3 ± 1 | 36 ± 1 |
| NNC=S.O | -4 ± 1 | 37 ± 1 |
| N/N=C/O.S | 7 ± 1 | 42 ± 1 |
| N/N=C\S.O | 2 ± 1 | 49 ± 1 |

CC1(C)CCCC1(Br)CCO

| product | reaction energy (kcal/mol) | barrier (kcal/mol) |
|---|---|---|
| Br.CC1(C)CCC/C1=C\CO | 19 ± 1 | 36 ± 1 |
| Br.CC1(C)CCC=C1CCO | 16 ± 1 | 38 ± 1 |
| C=CC1(Br)CCCC1(C)C.O | 11 ± 1 | 67 ± 1 |

C1=NC[C@@H]2O[C@H]12.C=C=NC(C)O

| product | reaction energy (kcal/mol) | barrier (kcal/mol) |
|---|---|---|
| C=C=N[C@@H](C)O[C@@H]1NC[C@@H]2O[C@@H]21 | -13 ± 1 | 36 ± 1 |
| C=C(N[C@@H](C)O)[C@@H]1N=C[C@@H]2O[C@@H]21 | -30 ± 1 | 47 ± 1 |

C[C@@H]1N[C@]1(O)C#N

| product | reaction energy (kcal/mol) | barrier (kcal/mol) |
|---|---|---|
| CC(N)C(=O)C#N | -17 ± 1 | 42 ± 1 |

C=C[C@@H]1SC[C@@H](C)[C@H]1C

| product | reaction energy (kcal/mol) | barrier (kcal/mol) |
|---|---|---|
| C/C=C\[C@H](C)[C@H](C)C=S | 18 ± 1 | 50 ± 1 |

C[C@H](C[C@@H](C)O)[C@@H](C)CC#N

| product | reaction energy (kcal/mol) | barrier (kcal/mol) |
|---|---|---|
| C/C=C/[C@@H](C)[C@@H](C)CC#N.O | 11 ± 1 | 70 ± 1 |
| CC(C)C(C)CC#N.CC=O | 12 ± 1 | 89 ± 1 |